Calculated relative energies of isomers, kcal/mol (gas phase, electronic energies; best shapes found; from a machine-learned potential, ±0.5 kcal/mol)

| isomer | energy |
|---|---|
| C[C-](C#N)/[N+](C)=C\N | 0.0 |
| C[N-]C(C)=C=NC=[NH2+] | 20.9 |
| CC1=C=NC(N)N1C | 26.2 |

---

| isomer | energy |
|---|---|
| CCOC(=O)CF | 0.0 |
| CCOC(F)C=O | 17.3 |
| CCOC1(F)CO1 | 30.6 |